Calculated reactions (gas phase, no zero-point energy; machine-learned potential, ±0.02 eV)

# CSCC(N)C(=O)Cl
* CSCC(N)=C=O.Cl, barrier 2.01 eV  (loss of hydrogen chloride)
* CS/C=C/C(=O)Cl.N, barrier 2.82 eV  (loss of ammonia)
* CSC[C@@H]1N[C@]1(O)Cl, barrier 3.04 eV
* CSC/C(N)=C(\O)Cl, barrier 3.49 eV  ([1,3] hydrogen shift)
* N[C@@H]1CSC[C@]1(O)Cl, barrier 3.67 eV
* CSC.N=CC(=O)Cl, barrier 4.52 eV

---

# C[BH2-][O+]1CC1CC
* CBOCCCC, barrier 1.64 eV
* CBOC(C)CC, barrier 1.94 eV
* C=CCC.CBO, barrier 2.11 eV
* C[BH2-][OH+]C/C=C\C, barrier 2.27 eV
* BOC(CC)CC, barrier 2.28 eV
* BOC.C=CCC, barrier 2.36 eV

---

# C#C[C@@]1(S)CC2=CO[C@H]21
* C#CC1(S)C=C(C=O)C1, barrier 0.82 eV  (ring opening)
* SC1=C=CC2OC=C2C1, barrier 1.19 eV  ([3,3] sigmatropic shift)